Substituent effects on [R]c1ccc(Br)[nH]1 ([1,5] hydrogen shift), computed (gas phase, electronic energies; lowest routes found; from a machine-learned potential, ±3 kJ/mol)

R = 2-thienyl: Brc1ccc(-c2cccs2)[nH]1 → BrC1=NC(c2cccs2)C=C1

R,barrier / kJ/mol,reaction energy / kJ/mol
trimethylsilyl,197,40
H,201,46
carboxymethyl,204,51
2-thienyl,209,68
chloromethyl,210,48
acetoxy,216,47